Computed barriers and reaction energies (gas phase, electronic energies; reactants and products apart; closed-shell steps only; from a machine-learned potential)

CC1S[C:1]1=[C:2]=O.CN1C=C1[NH2:3] → C[C@@H]1S[C@H:1]1[C:2](=O)[NH:3]C1=CN1C (addition): broken N3-H4; formed C1-H4, C2-N3; activation energy 32.8 ± 0.8 kcal/mol, ΔE = -52.0 ± 0.8 kcal/mol

---

C=[C:1]=C(OC)[CH:2](CC)[CH:3]=O → C=[CH:1]/C(OC)=[CH:2]\CC.[O+]#[C-:3] (loss of carbon monoxide): broken C2-C3, C3-H4; formed C1-H4; activation energy 48.4 ± 0.4 kcal/mol, ΔE = -14.5 ± 0.4 kcal/mol

CCC(C=O)[C:2](=C=[CH2:1])[O:3][CH3:4] → CCC(C=O)[C:2]#C[CH3:1].[O:3]=[CH2:4] (loss of formaldehyde): broken C2-O3, C4-H5; formed C1-H5; activation energy 51.1 ± 0.4 kcal/mol, ΔE = 9.8 ± 0.4 kcal/mol

C=[C:1]=C(C(C=O)CC)[O:2][CH3:3] → C=[C:1](C(C(C=O)CC)=[O:2])[CH3:3] ([1,3] shift of a group): broken O2-C3; formed C1-C3; activation energy 69.6 ± 2.0 kcal/mol, ΔE = -36.7 ± 0.4 kcal/mol

C=[C:1]=[C:2](OC)[CH:3](C=O)CC → C=[C:1]1[C@H:2](OC)[C@:3]1(C=O)CC (rearrangement): broken C3-H4; formed C1-C3, C2-H4; activation energy 71.5 ± 0.4 kcal/mol, ΔE = 5.6 ± 0.4 kcal/mol

C=C=C(OC)[CH:1](C=[O:2])CC → C=C=C(OC)/[C:1](=C\[OH:2])CC ([1,3] hydrogen shift): broken C1-H3; formed O2-H3; activation energy 71.9 ± 0.4 kcal/mol, ΔE = 5.3 ± 0.4 kcal/mol

CC[CH:2](C(=C=[CH2:1])OC)[CH:3]=O → CC/[CH:2]=C(\C#[CH:1])OC.O=[CH2:3] (loss of formaldehyde): broken C1-H4, C2-C3; formed C3-H4; activation energy 72.5 ± 0.4 kcal/mol, ΔE = 30.2 ± 0.4 kcal/mol

---

CCC(Cl)[C:4]#[CH:3].O=C1[CH2:1]N=[C:2]1P → CC[C@H](Cl)[C:4]([C@:2]1(P)N=[CH:1]C1=O)=[CH2:3] (addition): broken C1-H5; formed C2-C4, H5-C3; activation energy 35.3 ± 0.9 kcal/mol, ΔE = -38.4 ± 0.8 kcal/mol

---

CC[C:1](=O)[C:2]1(C)NC=C[NH:3]1 → CC[CH:1]=O.C[c:2]1[nH]cc[n:3]1 (fragmentation): broken C1-C2, N3-H4; formed C1-H4; activation energy 65.2 ± 0.8 kcal/mol, ΔE = -5.8 ± 0.7 kcal/mol

CCC(=O)[C:1]1(C)[NH:2]C=[CH:3][NH:4]1 → CCC(=O)/[C:1](C)=[N:4]/[CH2:3]C=[NH:2] (rearrangement): broken C1-N2, N4-H5; formed C3-H5; activation energy 70.2 ± 0.7 kcal/mol, ΔE = 5.6 ± 0.8 kcal/mol

CCC(=O)[C:1]1(C)[NH:2][CH:3]=C[NH:4]1 → CCC(=O)/[C:1](C)=[N:2]\[CH2:3]C=[NH:4] (rearrangement): broken C1-N4, N2-H5; formed C3-H5; activation energy 73.1 ± 2.1 kcal/mol, ΔE = 9.6 ± 0.7 kcal/mol

CC1(C([CH2:1]C)=[O:2])NC=CN1 → CC1(/C(=[CH:1]/C)[OH:2])NC=CN1 ([1,3] hydrogen shift): broken C1-H3; formed O2-H3; activation energy 75.3 ± 0.7 kcal/mol, ΔE = 9.4 ± 0.7 kcal/mol